Calculated reactions and barriers (gas phase, electronic energies; reactants and products apart; closed-shell steps only)

reactant: C/[CH:1]=[CH:2]/CCC[CH2:3]C
product: C[CH2:1][C@@H:2]1CCC[C@H:3]1C
bonds: broken C3-H4; formed C1-H4, C2-C3
barrier: 95.1 ± 0.5 kcal/mol
reaction energy: -15.6 ± 0.3 kcal/mol

reactant: C/[CH:1]=[CH:2]/CCCC[CH3:3]
product: C[CH:1]1[CH2:2]CCCC[CH2:3]1
bonds: broken C3-H4; formed C1-C3, C2-H4
barrier: 99.8 ± 0.3 kcal/mol
reaction energy: -13.7 ± 0.3 kcal/mol


reactant: C=[CH:4][CH2:3][CH2:1]C(OCc1ccncc1)=[O:2]
product: C=[C:4]=[CH2:3].c1cc(COC(=[CH2:1])[OH:2])ccn1
bonds: broken C1-C3, C4-H5; formed O2-H5
barrier: 86.2 ± 1.0 kcal/mol
reaction energy: 60.5 ± 1.0 kcal/mol


reactant: c1coc(-c2cc[c:1]([CH3:2])[cH:3]c2)c1
product: C1=C[C@H:1]2[CH2:2][C@H:3]2C=C1c1ccco1
bonds: broken C2-H4; formed C1-H4, C2-C3
barrier: 84.3 ± 2.1 kcal/mol
reaction energy: 37.4 ± 0.5 kcal/mol


reactant: CCCO[C:1](C)=[O:2].CO/[CH:4]=C/C=[CH2:3]
product: CCCO[C@@:1]1(C)[O:2][CH2:3]C=C[C@@H:4]1OC
bonds: formed C1-C4, O2-C3
barrier: 45.8 ± 0.5 kcal/mol
reaction energy: -1.0 ± 0.5 kcal/mol


reactant: CO[C:1](Cc1ccncc1)=[O:2].[ClH:3]
product: CO[C:1](Cc1ccncc1)([OH:2])[Cl:3]
bonds: broken Cl3-H4; formed C1-Cl3, O2-H4
barrier: 21.0 ± 0.8 kcal/mol
reaction energy: 3.6 ± 0.8 kcal/mol

reactant: COC(=O)C[c:1]1ccnc[cH:2]1.[ClH:3]
product: COC(=O)C[C:1]1([Cl:3])C=CN=C[CH2:2]1
bonds: broken Cl3-H4; formed C1-Cl3, C2-H4
barrier: 46.0 ± 0.8 kcal/mol
reaction energy: 13.4 ± 0.8 kcal/mol

reactant: COC(=O)Cc1ccn[cH:2][cH:1]1.[ClH:3]
product: COC(=O)CC1=CC=N[CH:2]([Cl:3])[CH2:1]1
bonds: broken Cl3-H4; formed C1-H4, C2-Cl3
barrier: 50.8 ± 0.9 kcal/mol
reaction energy: 12.8 ± 0.8 kcal/mol

reactant: COC(=O)C[c:1]1ccnc[cH:2]1.[ClH:3]
product: COC(=O)C[C@@H:1]1C=CN=C[C@H:2]1[Cl:3]
bonds: broken Cl3-H4; formed C1-H4, C2-Cl3
barrier: 60.3 ± 0.9 kcal/mol
reaction energy: 15.4 ± 0.8 kcal/mol

reactant: CO[C:2]([CH2:1]c1ccncc1)=[O:3].[ClH:4]
product: CO[C:2][OH:3].c1cc([CH2:1][Cl:4])ccn1
bonds: broken C1-C2, Cl4-H5; formed C1-Cl4, O3-H5
barrier: 92.3 ± 0.9 kcal/mol
reaction energy: 54.9 ± 0.8 kcal/mol


reactant: COC([CH2:1]C1CCC1)=[O:2].CO[CH:4]=[CH2:3]
product: CO/C(=[CH:1]\C1CCC1)[O:2][CH2:3][CH2:4]OC
bonds: broken C1-H5; formed O2-C3, H5-C4
barrier: 60.1 ± 0.5 kcal/mol
reaction energy: 18.5 ± 0.5 kcal/mol


reactant: [N-]=[N+:4]=[N:3][C:2](=O)[CH2:1]C(=O)OCCc1ccccc1
product: N#[N:4].O=C(OCCc1ccccc1)[CH2:1][N:3]=[C:2]=O
bonds: broken C1-C2, N3-N4; formed C1-N3
barrier: 29.0 ± 1.2 kcal/mol
reaction energy: -54.4 ± 1.2 kcal/mol

reactant: [N-]=[N+]=NC([CH2:1]C(=O)OCCc1ccccc1)=[O:2]
product: [N-]=[N+]=N/C(=[CH:1]\C(=O)OCCc1ccccc1)[OH:2]
bonds: broken C1-H3; formed O2-H3
barrier: 63.4 ± 1.2 kcal/mol
reaction energy: 15.4 ± 1.2 kcal/mol


reactant: CO[C:1](CCCl)=[O:2].C[SH:3]
product: CO[C:1](CCCl)([OH:2])[S:3]C
bonds: broken S3-H4; formed C1-S3, O2-H4
barrier: 41.0 ± 0.6 kcal/mol
reaction energy: 5.5 ± 0.6 kcal/mol

reactant: C[O:2][C:1](=O)CCCl.C[SH:3]
product: C[OH:2].C[S:3][C:1](=O)CCCl
bonds: broken C1-O2, S3-H4; formed C1-S3, O2-H4
barrier: 44.4 ± 0.7 kcal/mol
reaction energy: 5.9 ± 0.6 kcal/mol

reactant: C[SH:4].ClCCC(=[O:1])[O:2][CH3:3]
product: C[S:4][CH3:3].ClCCC([OH:1])=[O:2]
bonds: broken O2-C3, S4-H5; formed O1-H5, C3-S4
barrier: 67.0 ± 0.7 kcal/mol
reaction energy: -9.2 ± 0.6 kcal/mol

reactant: CO[C:1](CCCl)=[O:2].S[CH3:3]
product: CO[C:1](CCCl)([OH:2])[CH2:3]S
bonds: broken C3-H4; formed C1-C3, O2-H4
barrier: 79.6 ± 0.7 kcal/mol
reaction energy: 3.6 ± 0.6 kcal/mol

reactant: CO[C:1](CCCl)=[O:2].C[SH:3]
product: CO[CH:1](CCCl)[O:2][S:3]C
bonds: broken S3-H4; formed C1-H4, O2-S3
barrier: 88.7 ± 2.1 kcal/mol
reaction energy: 21.6 ± 0.6 kcal/mol